Isomers by computed energy, kcal/mol (gas phase, electronic energies; best shapes found; from a machine-learned potential, ±0.5 kcal/mol)

| isomer | energy |
|---|---|
| C#C/C=C(/C)N=C | 0.0 |
| C=C=CC(=C)N=C | 2.0 |
| C#CC1CN=C1C | 4.1 |
| CC1=NCC=C=C1 | 6.1 |